Calculated reaction energies (gas phase, no zero-point energy; relative to the pair in contact; products in contact; machine-learned potential, ±0.6 kcal/mol)

reactant: C[OH:4].O=[S:2](=O)(Cl)[CH2:1]C#[C-:3]
product: C[O:4][CH:3]=C=[CH2:1].O=[S:2]([O-])Cl
bonds: broken C1–S2, H5–O4; formed C3–H5, C3–O4
reaction energy: -45 kcal/mol

reactant: C[OH:4].O=[S:1](=O)(CC#[C-:3])[Cl:2]
product: C[O:4][S:1](=O)(=O)CC#[CH:3].[Cl-:2]
bonds: broken S1–Cl2, H5–O4; formed S1–O4, C3–H5
reaction energy: -37 kcal/mol


reactant: CS[C:1](=O)CCl.[O-][N+]([O-])=[CH2:2]
product: CS[C:1]([O-])(CCl)[CH2:2][N+](=O)[O-]
bonds: formed C1–C2
reaction energy: -11 kcal/mol

reactant: CSC(=O)[CH2:1][Cl:2].[O-][N+]([O-])=[CH2:3]
product: CSC(=O)[CH2:1][CH2:3][N+](=O)[O-].[Cl-:2]
bonds: broken C1–Cl2; formed C1–C3
reaction energy: -44 kcal/mol

reactant: C=[N+]([O-])[O-:2].CSC(=O)[CH2:1]Cl
product: C=[N+]([O-])[OH:2].CS/C([O-])=[CH:1]/Cl
bonds: broken C1–H3; formed H3–O2
reaction energy: 9 kcal/mol

reactant: CSC([CH2:1][Cl:3])=[O:2].[O-][N+]([O-])=[CH2:4]
product: CSC(=[CH2:1])[O:2][CH2:4][N+](=O)[O-].[Cl-:3]
bonds: broken C1–Cl3; formed O2–C4
reaction energy: -4 kcal/mol


reactant: C[OH:2].N#CS([O-])=[CH2:1]
product: C[O-:2].N#CS(=O)[CH3:1]
bonds: broken H3–O2; formed C1–H3
reaction energy: 7 kcal/mol

reactant: C[OH:3].N#C[S:1]([O-])=[CH2:2]
product: C[O:3][CH3:2].N#C[S:1][O-]
bonds: broken S1–C2, H4–O3; formed C2–H4, C2–O3
reaction energy: -19 kcal/mol

reactant: N#C[S:1]([O-])=[CH2:2].[CH3:3][OH:4]
product: N#C[S:1][O-].[CH2:2]=[O:4].[CH4:3]
bonds: broken S1–C2, H5–O4, C3–O4; formed C2–O4, H5–C3
reaction energy: -21 kcal/mol

reactant: N#[C:1][S:2]([O-])=[CH2:3].[CH3:4][OH:5]
product: N#[C-:1].O=[S:2]([CH2:3][CH3:4])[OH:5]
bonds: broken C1–S2, C4–O5; formed S2–O5, C3–C4
reaction energy: -26 kcal/mol

reactant: C=S([O-])[C:1]#[N:2].O[CH3:3]
product: C=S([O-])[C:1](=[NH:2])[CH2:3]O
bonds: broken C3–H4; formed C1–C3, N2–H4
reaction energy: 0 kcal/mol